[1,3] hydrogen shift, calculated reaction energy and barrier (gas phase, no zero-point energy; closed-shell steps only)

(reaction energy, barrier; eV)
CCC(=S)C(C)Br>>C/C=C(\S)C(C)Br  0.02 ± 0.02  2.75 ± 0.02
C=C(C)NCC(C)C>>CC(C)=NCC(C)C  -0.14 ± 0.02  2.65 ± 0.02
C=C(O)OCCl>>CC(=O)OCCl  -1.12 ± 0.02  2.16 ± 0.02
C#C/C(C)=N\OCC>>C#CC(=C)NOCC  0.60 ± 0.02  2.98 ± 0.02
COCC([O-])O>>CO[CH-]C(O)O  1.25 ± 0.01  1.94 ± 0.01
CCC(C)(C)C(N)=O>>CCC(C)(C)C(=N)O  0.46 ± 0.02  1.92 ± 0.02